Isomers, calculated energies in kcal/mol (electronic energies, gas phase; best shapes found; from a machine-learned potential)

| isomer | energy |
|---|---|
| C=C(/C(CC)=N\C)N(C)C | 0.0 |
| CCC1=NCC1(C)N(C)C | 5.2 ± 0.7 |
| C/N=C1\CCC1(C)N(C)C | 5.9 ± 0.7 |
| C=N/C(CC)=C(\C)N(C)C | 6.3 ± 0.7 |

| isomer | energy |
|---|---|
| N=NNN/N=N/S | 0.0 |
| N=NNN(S)N=N | 5.1 ± 0.6 |
| Sn1nn[nH][nH][nH]1 | 29.3 ± 0.6 |
| N=[NH+]/N=N\N([NH-])S | 30.6 ± 0.7 |
| [S-]N1N=NNN[NH2+]1 | 47.1 ± 0.6 |

| isomer | energy |
|---|---|
| CC1=C=CC(F)NCC1 | 0.0 |
| C=C(C)C#CC(F)NC | 6.1 ± 0.6 |
| CNC(F)=C=C=C(C)C | 12.3 ± 0.6 |

| isomer | energy |
|---|---|
| C=C1CN2CCC[C@H]1C[C@@H]2S | 0.0 |
| C=CC[C@H]1C[C@H](S)NCC1=C | 9.4 ± 0.8 |
| C=CCC(CC(=N)S)C(=C)C | 13.3 ± 0.8 |
| C=CC[C@H]1C[C@H]([S-])[NH2+]CC1=C | 26.7 ± 0.8 |

| isomer | energy |
|---|---|
| O=C1CON1 | 0.0 |
| NOC=C=O | 19.7 ± 0.4 |
| [O-]C1=C[NH2+]O1 | 28.1 ± 0.4 |
| [NH3+]OC#C[O-] | 75.7 ± 0.4 |

| isomer | energy |
|---|---|
| N=NO/C=N/C=N/N | 0.0 |
| N=NO/C=N\C=N\N | 2.5 ± 0.6 |
| N=NOC1N=CN1N | 18.5 ± 0.6 |

| isomer | energy |
|---|---|
| CC(=O)NCC(=O)C(=O)COC(C)=O | 0.0 |
| CC(=O)NCC(=O)/C(O)=C\OC(C)=O | 5.2 ± 1.0 |
| CC(=O)OCC1(O)OC(C)=NCC1=O | 8.6 ± 1.0 |

| isomer | energy |
|---|---|
| CC(C)(C)CC(=O)C(=O)CO | 0.0 |
| CC(C)(C)CC(=O)/C(O)=C\O | 1.0 ± 0.4 |
| CC(C)(C)/C=C(\O)C(=O)CO | 2.7 ± 0.4 |

| isomer | energy |
|---|---|
| C=C1CCCC1(C)F | 0.0 |
| C=CC(C)(F)C(=C)C | 17.2 ± 0.6 |
| C=C1C[C@H](C)[C@@]1(C)F | 19.1 ± 0.6 |
| C[C@@]1(F)[C@@H]2CC[C@@]21C | 27.9 ± 0.6 |

| isomer | energy |
|---|---|
| C=C[C@]1(C)C(Cl)=C(C)C[C@H]1Br | 0.0 |
| CC1=C[C@@H](Br)[C@]2(C)[C@H](C)[C@]12Cl | 3.8 ± 0.8 |
| C=C1C[C@@H](Br)[C@]2(C)[C@H](C)[C@]12Cl | 9.2 ± 0.8 |